Isomers by computed energy, kJ/mol (gas phase, electronic energies; best shapes found; from a machine-learned potential)

isomer,energy
O=C1C[C@H]2N=C[C@@H]1N2,0
O=C=CC1N=CCN1,50 ± 2
O=C1[C@@H]2CN3[C@@H](N2)[C@@H]13,62 ± 2
OC1=C[C@H]2N=C[C@@H]1N2,98 ± 2

isomer,energy
CNCCC1=CC2(Cl)ON2C1,0
C=NOC(Cl)C#CCCNC,100 ± 3
CNCCC1=C=C(Cl)ONC1,151 ± 3

isomer,energy
C/C=C(\S[SiH3])C(N)=O,0
C[C@H]1S[C@]1([SiH3])C(N)=O,47 ± 2
C=CC([SiH3])(S)C(N)=O,85 ± 2
C[C@H]1S[C@]1([SiH3])C(=N)O,105 ± 2
CC(S)C(=[SiH2])C(N)=O,149 ± 2

isomer,energy
CCC[C@H]1BO[C@H](C)[C@H](S)C1,0
CCCC12[BH2-][SH+]C(C1)C(C)O2,171 ± 3
CCC[C@]1(C)[BH2-][S+]=C[C@H](C)O1,224 ± 3

isomer,energy
C=C(C)C(C)/C(C)=C/S,0
CC(=C=S)C(C)C(C)C,3 ± 3
C=CC(C)(C)/C(C)=C/S,8 ± 3
C[C@H]1C(C)(C)[C@]1(C)C=S,15 ± 3

isomer,energy
CC/C(C)=C(\C)F,0
C/C=C(\C)C(C)F,4 ± 2
C=C(F)C(C)CC,7 ± 2
C=C[C@H](C)[C@H](C)F,10 ± 2
C[C@H]1[C@H](C)C1(C)F,37 ± 2

isomer,energy
CC(=O)C(O)CCl,0
CC(O)C(=O)CCl,14 ± 2
C=CC(O)(O)CCl,38 ± 2
CC(O)/C(O)=C/Cl,45 ± 2
C[C@H]1O[C@]1(O)CCl,80 ± 2
C[C@H](Cl)[C@@]1(O)CO1,88 ± 2

isomer,energy
CCc1cc(N)oc1C,0
CC/C(=C\C=N)C(C)=O,48 ± 3
CC/C(=C/C=N)C(C)=O,60 ± 3
CCC(=C=CN)C(C)=O,113 ± 3
C=C(O)C(=C=CN)CC,158 ± 3
CCC1=C(C=N)C1(C)O,219 ± 3
C=C([O-])/C(=C/C=[NH2+])CC,222 ± 9

isomer,energy
C=C1CC1=C=O,0
C=C1C(=C)C1=O,43 ± 1
C=C=C1CC1=O,60 ± 1
O=C1CC2=C1C2,194 ± 1

isomer,energy
CS(=O)(=O)/C=C/B(O)O,0
C=S(=O)(O)/C=C/B(O)O,201 ± 3
CS(=O)(O)=C=CB(O)O,233 ± 3